Calculated relative energies of isomers, kcal/mol (electronic energies, gas phase; best shapes found; ±0.6 kcal/mol)

| isomer | energy |
|---|---|
| C/C(O)=C(\F)C(C)C(C)C | 0.0 |
| CC(C)[C@@H](C)[C@H](F)/C=C/O | 2.0 |
| CC(C)[C@@H](C)[C@@]1(F)C[C@H]1O | 12.3 |

| isomer | energy |
|---|---|
| CCC(C=O)CCl | 0.0 |
| C/C=C(/CO)CCl | 10.1 |
| CC/C(=C\Cl)CO | 10.2 |
| C/C=C(\CO)CCl | 10.4 |
| CC/C(=C/Cl)CO | 11.2 |
| CCC1(CCl)CO1 | 18.7 |
| CCC1(Cl)COC1 | 19.4 |

| isomer | energy |
|---|---|
| N#CCN/C=C(\N)CO | 0.0 |
| N=C(CO)C1NCC1=N | 15.2 |
| N/C(CO)=N\C1=CNC1 | 18.0 |
| N[C@@]1(CO)N=C2CN[C@H]21 | 55.7 |
| N[C@@]1(CO)N[C@@]23CN2[C@@H]13 | 63.5 |

| isomer | energy |
|---|---|
| C/C=C/C(C=O)=C/OC | 0.0 |
| CCCC(=C=C=O)OC | 3.6 |
| CC[C@@H]1C(=C=O)[C@@H]1OC | 21.5 |

| isomer | energy |
|---|---|
| CCNC(=O)COC | 0.0 |
| CC/N=C(/O)COC | 17.0 |
| CCN/C(O)=C\OC | 28.9 |

| isomer | energy |
|---|---|
| B1CN=C2BNC2C1 | 0.0 |
| B1C[NH+]=C2[BH-]3NC32C1 | 17.0 |
| B1CN=C2[BH2-][NH+]=C2C1 | 20.2 |
| B1C=NC2=C(C1)[NH2+][BH2-]2 | 24.1 |